Calculated reactions, lowest barriers found (electronic energies, gas phase; closed-shell steps only; ±1.8 kJ/mol)

product, reaction energy, barrier (kJ/mol)

From C/C=C(\O)[SiH2]C
CCC(=O)[SiH2]C	-21	275  ([1,3] hydrogen shift)